Computed reactions, easiest found (gas phase, electronic energies; relative to separate molecules; products in contact; closed-shell steps only; ±0.03 eV)

Start: ClC/C=C\c1ccco1.NN
  NNC(CCl)Cc1ccco1   barrier 1.98 eV; ΔE -0.91 eV  (addition)
  NN[C@@H]1C=CO[C@H]1/C=C\CCl   barrier 2.66 eV; ΔE 0.12 eV  (addition)

---

Start: CC/C=C/CCl.NN
  CC/C=C/C[NH2+]N.[Cl-]   barrier 1.90 eV; ΔE -0.58 eV  (substitution at carbon)